[3+2] cycloaddition: 6 computed examples (gas phase, electronic energies; relative to separate molecules; ±0.7 kcal/mol)

reaction energy, barrier in kcal/mol
C=[O+][O-].CC(=O)/C=C/CF | CC1(/C=C/CF)COOO1 | 0.7 | 19.0
C=CC(=O)CC.C=[N+](C)[O-] | CCC(=O)C1CCN(C)O1 | -32.1 | 5.6
CC(=O)/C=C\c1ccco1.CN=[N+]=[N-] | CC(=O)/C=C\[C@@]12OC=C[C@@H]1N=NN2C | -9.6 | 28.9
CC(=O)/C=C\Cc1ccccc1.O=[O+][O-] | CC1(/C=C\Cc2ccccc2)OOOO1 | 11.4 | 23.1
C=CC(=O)CCC#N.O=[O+][O-] | N#CCCC(=O)C1COOO1 | -52.8 | 4.5
C#C/C=C/C(C)=O.C#[N+][O-] | C#C[C@@H]1C=NO[C@H]1C(C)=O | -39.7 | 10.0